[1,3] hydrogen shift, calculated (gas phase, electronic energies; closed-shell steps only; from a machine-learned potential, ±0.6 kcal/mol)

(barrier; kcal/mol)
CCC(=C=S)NO | CCC(C#[S+])N[O-] | 62.2
NC1=C=CNCC1 | N=C1C=CNCC1 | 27.8
CCN[C@@H](CC)[C@@H](O)C#CO | C[CH-][C@H]([NH2+]CC)[C@@H](O)C#CO | 69.5
CC(/C(O)=C(\N)S)N(C)C | CC(/C(O)=C(\[NH3+])[S-])N(C)C | 30.9
C/C=C(/N)CCl | C/[C-]=C(/[NH3+])CCl | 71.5
C/C=C/C(C)(C)/C=C/N | C/C=C/C(C)(C)CC=N | 65.7